Easiest reactions found, calculated (electronic energies, gas phase; products apart; closed-shell steps only; from a machine-learned potential)

**NC1=CSC(Cl)=C=C1**

| product | barrier (kcal/mol) | reaction energy (kcal/mol) |
|---|---|---|
| N/C(C=S)=C/C#CCl | 24 ± 1 | 1 ± 1 |
| NC1=CC#CSC1Cl | 51 ± 1 | 22 ± 1 |
| NC1=CC2=C(Cl)SC12 | 54 ± 1 | 19 ± 1 |
| C#CC(=S)Cl.C#CN | 72 ± 1 | 48 ± 1 |

**C=NC(C)C(C)(C)OC**

| product | barrier (kcal/mol) | reaction energy (kcal/mol) |
|---|---|---|
| C/C=N/C.C=C(C)OC | 56 ± 1 | 16 ± 1 |
| C=CC(C)(C)OC.C=N | 69 ± 1 | 23 ± 1 |
| C=NC(C)C(C)C.C=O | 88 ± 2 | 11 ± 1 |
| C.C=NC(C)C(=C)OC | 94 ± 2 | 17 ± 1 |

**C=C(C)N=C=C(O)C(=C)ON**

| product | barrier (kcal/mol) | reaction energy (kcal/mol) |
|---|---|---|
| C=C(C)/N=C1/CC(ON)=C1O | 26 ± 1 | -13 ± 1 |
| CC1=N[C]C(O)=C(ON)CC1 | 31 ± 1 | 7 ± 1 |
| C=C(ON)C(=O)C1=NC1(C)C | 41 ± 1 | -4 ± 1 |
| C=C(C)/N=C/C(=O)C(=C)ON | 54 ± 1 | -20 ± 1 |

**O[C@H]1CO[C@@H](C=S)C1**

| product | barrier (kcal/mol) | reaction energy (kcal/mol) |
|---|---|---|
| S[C@H]1O[C@H]2CO[C@@H]1C2 | 35 ± 1 | -5 ± 1 |
| O=CC(O)C/C=C\S | 42 ± 1 | -3 ± 1 |
| OC1CO/C(=C/S)C1 | 60 ± 1 | -6 ± 1 |
| O.S=CC1C=CCO1 | 71 ± 1 | 13 ± 1 |
| OCC(O)CC=C=S | 71 ± 1 | 8 ± 1 |
| C1SO[C@H]2CO[C@@H]1C2 | 71 ± 1 | -1 ± 1 |
| O.S=CC1CC=CO1 | 77 ± 1 | 10 ± 1 |
| OCC(O)/C=C/C=S | 84 ± 1 | 5 ± 1 |
| CC(C=S)OCC=O | 90 ± 1 | 10 ± 1 |

**C/C=C1\C(=O)NCN(P)C1C**

| product | barrier (kcal/mol) | reaction energy (kcal/mol) |
|---|---|---|
| C/C=C1\C(O)=NCN(P)C1C | 42 ± 1 | 9 ± 1 |
| CCC1=C([O-])NC=[N+](P)C1C | 59 ± 1 | 20 ± 1 |
| C/C=C1\C([O-])=NC[NH+](P)C1C | 62 ± 1 | 44 ± 1 |

**C=C=C(C)C(N)(O)Cl**

| product | barrier (kcal/mol) | reaction energy (kcal/mol) |
|---|---|---|
| C=C=C(C)C(N)=O.Cl | 6 ± 1 | -8 ± 1 |
| C=C=C(C)C(=N)O.Cl | 16 ± 1 | 5 ± 1 |
| C=C=C(C)C(=O)Cl.N | 40 ± 1 | 2 ± 1 |
| CC#CC.N=C(O)Cl | 57 ± 1 | 12 ± 1 |
| C=C=C(C)C(=N)Cl.O | 62 ± 1 | 9 ± 1 |